Isomers by computed energy, kJ/mol (gas phase, no zero-point energy; best shapes found; ±3 kJ/mol)

isomer,energy
C[C@@H]1[C@H]2CS[C@]1(C)SC2,0
C=CC1(C)SCCCS1,73
C/C1=C/CSCCCS1,78
C[C@@]12C[C@@H]1SCCCS2,101
C/C=C(/C)SCCC=S,139
C=CC(=C)SCCCS,148
C=CCSC(C)(S)C=C,168